Computed reactions, easiest found (gas phase, electronic energies; reactants and products apart; closed-shell steps only; machine-learned potential)

**C=CC1CNN=C1OC**
  CO[C@]12N=NC[C@H]1[C@H]2C   barrier 49.6 ± 0.7 kcal/mol   ΔE 12.8 ± 0.7 kcal/mol
  C=C.COc1cc[nH]n1   barrier 74.2 ± 2.1 kcal/mol   ΔE 0.8 ± 0.6 kcal/mol
  C#C.COC1=CCNN1   barrier 84.6 ± 0.6 kcal/mol   ΔE 55.0 ± 0.6 kcal/mol
  COC1=NN2C[C@H]1[C@H]2C   barrier 100.0 ± 0.8 kcal/mol   ΔE 27.4 ± 0.6 kcal/mol

**CCN(C)/C(O)=N\O**
  CC[NH+](C)/C([O-])=N\O   barrier 36.8 ± 0.6 kcal/mol   ΔE 14.4 ± 0.6 kcal/mol

**S=C=NC#CCC1CCO1**
  OCC/C=C\C#CN=C=S   barrier 58.6 ± 0.7 kcal/mol   ΔE -11.3 ± 0.7 kcal/mol
  C1=COC1.C=C=CN=C=S   barrier 61.2 ± 0.7 kcal/mol   ΔE 30.2 ± 0.7 kcal/mol
  C=C.O=CCC#CN=C=S   barrier 64.2 ± 0.7 kcal/mol   ΔE 9.1 ± 0.7 kcal/mol
  C=CCC#CN=C=S.C=O   barrier 66.5 ± 0.7 kcal/mol   ΔE 12.7 ± 0.7 kcal/mol
  S=CN=C=C1CC12CCO2   barrier 75.2 ± 0.7 kcal/mol   ΔE 30.4 ± 0.8 kcal/mol
  OC/C=C/CC#CN=C=S   barrier 89.4 ± 0.7 kcal/mol   ΔE -6.9 ± 0.7 kcal/mol
  C=CC(O)CC#CN=C=S   barrier 94.7 ± 0.7 kcal/mol   ΔE -8.9 ± 0.7 kcal/mol

**COC#CC=N.Oc1ccoc1**
  COC#C[C@H](N)[C@H]1OC=CC1=O   barrier 11.1 ± 0.8 kcal/mol   ΔE -26.7 ± 0.8 kcal/mol
  CO/C(=C\C=N)Oc1ccoc1   barrier 40.9 ± 0.8 kcal/mol   ΔE -43.5 ± 0.8 kcal/mol

**CN1CC(=O)C1=N**
  CNCC(=O)C#N   barrier 75.7 ± 0.5 kcal/mol   ΔE -4.3 ± 0.5 kcal/mol
  CN(C#N)CC=O   barrier 83.6 ± 0.6 kcal/mol   ΔE -1.4 ± 0.5 kcal/mol

**CCC(O)N=O**
  CCC([O-])[NH+]=O   barrier 43.0 ± 0.4 kcal/mol   ΔE 33.2 ± 0.4 kcal/mol
  CCC=O.N=O   barrier 43.4 ± 0.4 kcal/mol   ΔE 22.1 ± 0.4 kcal/mol
  C=C.O/C=N/O   barrier 47.8 ± 0.4 kcal/mol   ΔE 12.1 ± 0.4 kcal/mol
  CC/C(O)=N\O   barrier 64.7 ± 0.5 kcal/mol   ΔE -19.8 ± 0.4 kcal/mol
  C=CO.CN=O   barrier 74.4 ± 0.5 kcal/mol   ΔE 28.1 ± 0.4 kcal/mol
  CCC(=O)N=O.[H][H]   barrier 97.2 ± 0.4 kcal/mol   ΔE 29.2 ± 2.0 kcal/mol
  CC.O=CN=O   barrier 97.2 ± 0.4 kcal/mol   ΔE 23.1 ± 2.0 kcal/mol